Easiest reactions found, calculated (electronic energies, gas phase; reactants and products apart; closed-shell steps only)

{"reactant": "O=C[C@@]12N[C@@H]1OO2", "reactions_kcal_mol": [{"product": "O=CNC(=O)C=O", "barrier": 20.7, "reaction_energy": -120.2, "error": 2.1}, {"product": "O=CC1(OO)C=N1", "barrier": 54.9, "reaction_energy": -6.2, "error": 0.5}, {"product": "O=CC1=NC1OO", "barrier": 56.0, "reaction_energy": -3.1, "error": 0.5}]}

* * *

{"reactant": "CC/C=C/C(C)CCC", "reactions_kcal_mol": [{"product": "C=C.CC/C=C/C(C)C", "barrier": 95.6, "reaction_energy": 25.5, "error": 2.0, "type": "loss of ethylene"}, {"product": "CCCC1[C@@H](C)C[C@@H]1C", "barrier": 104.2, "reaction_energy": 2.8, "error": 0.4}]}

* * *

{"reactant": "C/C=N/CC#N.NCC1C=C1", "reactions_kcal_mol": [{"product": "C/C=N/C=C=N[C@@H]1C[C@@H]1CN", "barrier": 32.0, "reaction_energy": -22.9, "error": 0.8, "type": "addition"}]}

* * *

{"reactant": "NC(F)=C=C1OCCN1N", "reactions_kcal_mol": [{"product": "F.N=C=C=C1OCCN1N", "barrier": 21.3, "reaction_energy": 9.4, "error": 0.7, "type": "loss of hydrogen fluoride"}, {"product": "N=C(F)C#CN(N)CCO", "barrier": 42.9, "reaction_energy": 11.1, "error": 0.7}, {"product": "N=C(F)/C=C1/OCCN1N", "barrier": 47.1, "reaction_energy": -25.6, "error": 0.7, "type": "[1,3] hydrogen shift"}]}

* * *

{"reactant": "CC#CC(=S)C[SiH3]", "reactions_kcal_mol": [{"product": "CC#CC1(S)C[SiH2]1", "barrier": 46.0, "reaction_energy": 15.3, "error": 0.5}, {"product": "C/C=C1\\[SiH2]CC1=S", "barrier": 48.2, "reaction_energy": -17.9, "error": 0.5}, {"product": "CC#C/C(S)=C/[SiH3]", "barrier": 53.5, "reaction_energy": 4.2, "error": 0.5, "type": "[1,3] hydrogen shift"}, {"product": "C=C=C=C(S)C[SiH3]", "barrier": 53.9, "reaction_energy": 14.1, "error": 0.5, "type": "[1,5] hydrogen shift"}, {"product": "CC=C=C1C[SiH2]S1", "barrier": 56.2, "reaction_energy": -20.4, "error": 0.5}, {"product": "CC#CC1C[SiH2]S1", "barrier": 58.2, "reaction_energy": -19.6, "error": 0.5}, {"product": "CC1=C=C(S)C[SiH2]1", "barrier": 65.5, "reaction_energy": 14.2, "error": 0.6}, {"product": "C=CC1=C(C[SiH3])S1", "barrier": 70.7, "reaction_energy": 15.0, "error": 0.6}]}

* * *

{"reactant": "O=C(Br)C1=NC[C@@H]2O[C@H]12", "reactions_kcal_mol": [{"product": "C=N/C(=C\\C=O)C(=O)Br", "barrier": 48.3, "reaction_energy": -3.7, "error": 2.1}, {"product": "[O-]/C(Br)=C1/[NH+]=C[C@@H]2O[C@H]12", "barrier": 58.9, "reaction_energy": 8.0, "error": 0.7, "type": "[1,2] hydrogen shift"}, {"product": "O=C(Br)C1=COCC=N1", "barrier": 59.9, "reaction_energy": -12.2, "error": 0.6}, {"product": "O=C(Br)C1=NC=CC1O", "barrier": 61.5, "reaction_energy": -10.9, "error": 0.7}, {"product": "O=C(Br)C1=NCCC1=O", "barrier": 62.5, "reaction_energy": -24.7, "error": 2.1}]}